Calculated reactions (gas phase, electronic energies; products apart)

CO[P:1](OC)OC[N+:2](=O)[O-:3] → CO[P:1](OC)(OC[N:2]=O)=[O:3] ([1,4] shift of a group): broken N2–O3; formed P1–O3; barrier 36.1 ± 2.1 kcal/mol, ΔE = -49.1 ± 0.7 kcal/mol

CO[P:3](OC)[O:2][CH2:1][N+:4](=O)[O-:5] → CO[P:3](OC)[O:5][N:4]=O.[CH2:1]=[O:2] (loss of formaldehyde): broken C1–N4, O2–P3; formed P3–O5; barrier 51.6 ± 0.7 kcal/mol, ΔE = 19.1 ± 0.7 kcal/mol

COP(OC)O[CH2:1][N+:2]([O-])=[O:3] → COP(OC)O[CH2:1][O:3][N:2]=O ([1,2] shift of a group): broken C1–N2; formed C1–O3; barrier 52.3 ± 0.7 kcal/mol, ΔE = -1.0 ± 0.7 kcal/mol

COP(OC)O[CH2:1][N+]([O-])=[O:2] → COP(OC)O/[CH:1]=[N+](\[O-])[OH:2] ([1,3] hydrogen shift): broken C1–H3; formed O2–H3; barrier 66.6 ± 0.7 kcal/mol, ΔE = 14.4 ± 0.7 kcal/mol

CC[C@H]1C[C@@:3]1([NH:2]C(C)=[CH2:1])[OH:4] → CC([CH3:1])=[NH:2].CCC1C[C:3]1=[O:4] (fragmentation): broken N2–C3, O4–H5; formed C1–H5; barrier 47.7 ± 0.7 kcal/mol, ΔE = 22.1 ± 0.7 kcal/mol

C=C(C)[NH:1][C@:2]1(O)[C@@H](CC)[CH2:3]1 → C=C(C)/[N:1]=[C:2](\O)C(CC)[CH3:3] (rearrangement): broken N1–H4, C2–C3; formed C3–H4; barrier 62.3 ± 2.1 kcal/mol, ΔE = -22.0 ± 0.7 kcal/mol

C=C(C)[NH:1][C@@:2]1([OH:3])C[C@@H]1CC → C=C(C)/[N:1]=[C:2]1/CC1CC.[OH2:3] (loss of water): broken N1–H4, C2–O3; formed O3–H4; barrier 68.6 ± 0.7 kcal/mol, ΔE = 25.5 ± 0.7 kcal/mol

C=C(C)[NH:1][C@:2]1(O)C[C@H:3]1CC → C=C(C)/[N:1]=[C:2](/O)C[CH2:3]CC (rearrangement): broken N1–H4, C2–C3; formed C3–H4; barrier 78.0 ± 0.7 kcal/mol, ΔE = -20.3 ± 0.7 kcal/mol